[1,3] hydrogen shift, calculated barrier and reaction energy (electronic energies, gas phase; closed-shell steps only; ±0.6 kcal/mol)

barrier, reaction energy in kcal/mol
C=C1NC=CC1CF>>CC1=NC=CC1CF  66  -7
C[C@@]12NC(=O)[C@@H]1CCO2>>C[C@@]12N=C(O)[C@@H]1CCO2  59  12
C=C(O)N(C)C(S)CC>>CCC(S)N(C)C(C)=O  42  -24
C=C=C(F)Cl>>C#CC(F)Cl  86  -1
CC(Br)CSNSCS>>CC(Br)CSN[SH+]C[S-]  49  38
CC(C)=C(O)CN=O>>CC(C)=C(O)/C=N/O  58  -17